Retro-[2+2] cycloaddition, calculated reaction energy and barrier (gas phase, electronic energies; products apart; closed-shell steps only)

(reaction energy, barrier; kcal/mol)
C[C@@H]1[C@@H](F)[C@]12OCS2>>C=O.C[C@H]1C(=S)[C@@H]1F  18 ± 1  40 ± 1
C#C/C(C)=C1\NC(Br)(C#N)O1>>C#CC(C)=C=N.N#CC(=O)Br  10 ± 1  42 ± 1
C=C(C)CC1=COC1(N)N>>C#CCC(=C)C.NC(N)=O  -8 ± 1  47 ± 1
CS[C@@]1(C)OC[C@]1(N)C#N>>C=O.CS/C(C)=C(\N)C#N  7 ± 1  53 ± 1
O=C1OCC1(O)Br>>C=O.O=C=C(O)Br  53 ± 1  69 ± 1
C1CCC(C2CCC2)CC1>>C=C.C=CC1CCCCC1  23 ± 1  70 ± 2